Computed reactions, easiest found (gas phase, no zero-point energy; products apart; closed-shell steps only)

product, barrier, reaction energy (kcal/mol)

Start: C[C@@H]1CO[C@]1(C)C#CCl
C=CCOC(C)=C=CCl	43.9 ± 0.6	-6.3 ± 0.6
CC1=C=C(Cl)OCC1C	54.5 ± 0.6	-4.6 ± 0.6
C/C=C(/C)C#CCl.C=O	54.7 ± 2.1	8.2 ± 0.6
CC(=C=CCl)C(C)C=O	57.1 ± 0.7	-24.9 ± 0.6
C=CC.CC(=O)C#CCl	66.9 ± 0.7	4.6 ± 0.6
Start: C/N=C(/C)COC
C=C(C)NC.C=O	57.7 ± 0.5	8.9 ± 0.5
C=C(COC)NC	64.5 ± 0.5	-0.3 ± 0.5
C=NC(=C)C.CO	73.0 ± 0.5	14.7 ± 0.5
Start: C/N=N/C(=S)N(C)N
C=NNC(=S)N(C)N	66.0 ± 0.6	-6.4 ± 0.6
C=NC(=S)/N=N/C.N	71.5 ± 0.6	4.4 ± 0.6
C/N=N/C([S-])[N+](C)=N	83.7 ± 2.1	28.9 ± 0.6
Start: CCB(C(C)Cl)C1CC1
CCB(Cl)C(C)C1CC1	35.3 ± 0.6	-22.9 ± 0.6
C=CB(CC)C1CC1.Cl	44.5 ± 0.6	18.6 ± 0.6
C=CCB(CC)C(C)Cl	58.6 ± 2.1	-1.8 ± 0.6
Start: CC1(C#N)CC=C1F
C=C/C(F)=C(\C)C#N	36.9 ± 0.6	-11.0 ± 0.6
Start: C/N=C(\CC(C)(C)C)C(C)C
C=C(C)C.C=C(NC)C(C)C	63.6 ± 0.8	24.5 ± 0.8
Start: CN1OCOC12OCNCO2
C=NC1(OCO)OCNCO1	55.3 ± 2.2	-23.5 ± 0.8
CN1[C@@H]2NCO[C@@]1(OCO)O2	110.0 ± 2.2	-22.1 ± 0.8
Start: C/N=C(\CC(C)=O)CC(N)=O
C/N=C1/C=C(N)OC(C)(O)C1	37.4 ± 0.8	10.4 ± 0.8
C/N=C(\C=C(\C)O)CC(N)=O	63.8 ± 0.8	1.4 ± 0.8
C/N=C(/C)CC(C)=O.N=C=O	86.7 ± 0.8	18.8 ± 0.8